Addition: 25 computed examples (electronic energies, gas phase; relative to separate molecules; closed-shell steps only)

(barrier; kcal/mol)
CN/C=C/CS.O=C(Cl)C1=CC1>>C/N=C/[C@H](CS)[C@@H]1C/C1=C(/O)Cl  1.1 ± 0.8
C=C(O)N1CO1.O=CC(=O)CO>>O=C(CO)C(O)CC(=O)N1CO1  8.2 ± 0.8
CC(Cl)=C=CN.O=C(Br)CNO>>C/C(Cl)=C(\C=N)C(O)(Br)CNO  10.6 ± 0.8
CC1CC=C1O.S=CC(S)SS>>C[C@H]1C[C@H](SC[C@H](S)SS)C1=O  12.4 ± 0.8
CCCC(=N)Br.C[SiH2]C(N)=S>>CCCC(N)(Br)SC(=N)[SiH2]C  21.5 ± 0.8
CC(S)C(=N)S.N[C@]12C=C[C@H]1S2>>C[C@H](S)C(=S)N[C@H]1C[C@H]2S[C@]21N  24.6 ± 0.8
N=CC(O)ON.OC1=C(F)CO1>>NO[C@H](O)CN[C@]1(F)COC1=O  26.4 ± 0.9
C=C(Cl)C(C)F.Oc1cc[nH]c1>>C[C@H](F)[C@@H](Cl)C[C@@H]1NC=CC1=O  27.9 ± 0.8
C#Cc1nnn(O)c1C.O=C(O)C#CF>>C=C(OC(=O)C#CF)c1nnn(O)c1C  30.1 ± 1.1
C=C=C(F)C=N.SNC1=CCC1>>C#C[C@](F)(C=N)[C@H]1CC[C@@H]1NS  31.3 ± 0.8
C/C=C(/N)P.NC#CS>>C=CC(N)(P)/C(S)=C/N  32.6 ± 0.6
C=C(O)C(C)N.N#CC=C=CN>>C[C@H](N)[C@@](C)(O)/C(C=N)=C\C#N  32.6 ± 0.8
CCC(=O)C#N.C[C@]1(N)N[C@H]1F>>CC[C@@](O)(C#N)N[C@@]1(C)N[C@H]1F  35.4 ± 0.8
C1=NCPC1.C[C@]12C[C@H]1SN2>>C[C@]12C[C@H]1SN2[C@@H]1CPCN1  36.3 ± 0.8
CSCC(=O)S.C[SiH2]CC=O>>CSC[C@H](S)O[Si@@H](C)CC=O  38.3 ± 0.8
COCC(=O)O.FC1C=CN=C1>>CO[C@H](C(=O)O)[C@H]1C=NC[C@@H]1F  40.0 ± 2.2
CC1=C(Br)CS1.CO/C=C(/C)Cl>>CO[C@H]([C@H](C)Cl)[C@]1(C)SC=C1Br  41.0 ± 0.9
CCCC(=N)Br.C[SiH2]C(N)=S>>CC/C=C(\Br)NC(N)(S)[SiH2]C  43.0 ± 0.8
BOCNO.O=C=C=C(O)Br>>BOCNOC(O)=C=C(O)Br  46.7 ± 0.8
COCC(=O)O.FC1C=CN=C1>>O=C(O)COC[C@H]1C=NC[C@@H]1F  47.4 ± 2.2
BOCNO.O=C=C=C(O)Br>>ONCOBOC#CC(O)Br  49.5 ± 0.8
C=C/N=C/SC.FC([SiH3])S>>C/C=N/[C@H]([SiH2][C@H](F)S)SC  50.7 ± 2.1
C=C(Cl)C(C)F.Oc1cc[nH]c1>>C[C@H](F)[C@H](Cl)COc1cc[nH]c1  54.8 ± 0.8
CC(N)=O.O=C=S>>CC(=O)NC(O)=S  59.4 ± 0.5
C=C(F)C#N.CC(O)N1C(=O)SN1O>>N=C=C(F)CCC(O)N1C(=O)SN1O  88.2 ± 1.0